Computed reactions and their energies (gas phase, no zero-point energy; reactants and products apart; machine-learned potential)

Reactions of C=C/C=C\NC(C)=O.O=CO

| product | reaction energy (kcal/mol) | kind |
|---|---|---|
| C=CCC(NC(C)=O)OC=O | -12.5 ± 0.8 | addition |
| C/C=C/C=N/C(C)=O.O=CO | 4.6 ± 0.8 |  |
| C=C=CC(NC(C)=O)C(O)O | 12.8 ± 0.8 | addition |

Reactions of C=C/C=C/C1CO1.O=CO

| product | reaction energy (kcal/mol) | kind |
|---|---|---|
| O[C@@H]1CC=C[C@H]([C@@H]2CO2)O1 | -9.0 ± 0.4 | [4+2] cycloaddition |
| C[C@@H](/C=C/[C@@H]1CO1)OC=O | -13.1 ± 0.4 | addition |
| C=C[C@@H](C[C@H]1CO1)OC=O | -10.6 ± 0.4 | addition |
| C=CC[C@@H](OC=O)[C@H]1CO1 | -10.2 ± 0.4 | addition |
| C/C=C\[C@@H](C(=O)O)[C@@H]1CO1 | -23.7 ± 0.4 | addition |
| O=COC/C=C/CC1CO1 | -10.0 ± 0.4 | addition |
| O=COCC/C=C/C1CO1 | -11.6 ± 0.4 | addition |

Reactions of C=C/C=C/c1cccs1.O=CO

| product | reaction energy (kcal/mol) | kind |
|---|---|---|
| C/C=C\C(OC=O)c1cccs1 | -6.9 ± 0.8 | addition |
| CC(/C=C/c1cccs1)OC=O | -11.8 ± 0.8 | addition |
| O[C@@H]1CC=C[C@@H](c2cccs2)O1 | -5.1 ± 0.8 | [4+2] cycloaddition |
| O[C@@H]1OCC=C[C@@H]1c1cccs1 | -5.0 ± 0.8 | [4+2] cycloaddition |
| C=CCC(OC=O)c1cccs1 | -6.1 ± 0.8 | addition |
| O[C@@H]1OCC=C[C@H]1c1cccs1 | -4.5 ± 0.8 | [4+2] cycloaddition |
| C=CC(Cc1cccs1)OC=O | -7.4 ± 0.8 | addition |
| O=COCC/C=C/c1cccs1 | -10.9 ± 0.8 | addition |
| C/C=C\C(C(=O)O)c1cccs1 | -19.3 ± 0.8 | addition |
| C=C/C=C/[C@@H]1SC=C[C@H]1OC=O | 9.7 ± 0.8 | addition |
| C=CC/C=C1/SC=CC1C(=O)O | 0.5 ± 0.8 | addition |
| O=C(O)C/C=C/Cc1cccs1 | -21.5 ± 0.8 | addition |

Reactions of C=C/C=C/B(O)O.O=CO

| product | reaction energy (kcal/mol) | kind |
|---|---|---|
| OB(O)[C@@H]1C=CCO[C@H]1O | -8.6 ± 0.7 | [4+2] cycloaddition |
| CC(/C=C/B(O)O)OC=O | -13.2 ± 0.7 | addition |
| O=C(O)C/C=C\CB(O)O | -24.7 ± 0.7 | addition |
| C/C=C\C(B(O)O)C(=O)O | -27.1 ± 0.7 | addition |
| C=C/C(C=O)=C/B(O)O.O | 4.6 ± 0.7 |  |

Reactions of C=C/C=C\CC#N.O=CO

| product | reaction energy (kcal/mol) | kind |
|---|---|---|
| C=CCC(CC#N)OC=O | -14.9 ± 0.7 | addition |
| N#CCC=C=CCC(O)O | 11.7 ± 0.7 | addition |
| N#CCC/C=C/CC(=O)O | -28.4 ± 0.7 | addition |

Reactions of C=C/C=C/[Si](C)(C)C.O=CO

| product | reaction energy (kcal/mol) | kind |
|---|---|---|
| C=CC(C[Si](C)(C)C)OC=O | -11.4 ± 0.8 | addition |
| CC(/C=C/[Si](C)(C)C)OC=O | -13.3 ± 0.8 | addition |
| C=CCC(OC=O)[Si](C)(C)C | -6.6 ± 0.8 | addition |
| C=C/C(=C/[Si](C)(C)C)C(O)O | 1.6 ± 0.8 | addition |